Lowest calculated barriers found (gas phase, electronic energies; products apart; closed-shell steps only)

reaction, barrier, reaction energy (kcal/mol)
CC(Br)(Br)CC(=C=S)C=O >> CC(Br)(Br)CC1=COC1=S  26 ± 1  +21 ± 1
CC(Br)(Br)CC(=C=S)C=O >> Br.C=C(Br)CC(=C=S)C=O  53 ± 1  +19 ± 1
CC(Br)(Br)CC(=C=S)C=O >> Br.C/C(Br)=C/C(=C=S)C=O  54 ± 1  +16 ± 1
CC(Br)(Br)CC(=C=S)C=O >> O=CC1=C(S)CC(Br)(Br)C1  60 ± 1  -16 ± 1
C=C[C@](N)(CC)[C@@H](C)F >> C/C=C(\N)C(C)F.C=C  60 ± 1  +20 ± 1
C=C[C@](N)(CC)[C@@H](C)F >> C/C=C(\N)CC.C=CF  61 ± 1  +22 ± 1
C=C[C@](N)(CC)[C@@H](C)F >> C=[C-][C@]([NH3+])(CC)[C@@H](C)F  68 ± 1  +67 ± 1
C=C[C@](N)(CC)[C@@H](C)F >> C=CC([NH3+])(CC)[C-](C)F  74 ± 1  +71 ± 1
C=C[C@](N)(CC)[C@@H](C)F >> CC[C@]1(N)[C@@H](C)[C@H]1CF  80 ± 1  +8 ± 1
C=C[C@](N)(CC)[C@@H](C)F >> CC[C@@]1([C@@H](C)F)N[C@H]1C  81 ± 1  +8 ± 1
C=C[C@](N)(CC)[C@@H](C)F >> C=CC(=N)CC.CCF  104 ± 1  +17 ± 1
C=C=CCN/C(C)=N/C >> C=C=CC/N=C(\C)NC  46 ± 1  0 ± 1
C=C=CCN/C(C)=N/C >> C#CC.C=N/C(C)=N/C  54 ± 1  +29 ± 1
C=C=CCN/C(C)=N/C >> C=CC1CN1/C(C)=N/C  60 ± 2  +2 ± 1
C=C=CCN/C(C)=N/C >> C.C=C=CCN=C=NC  96 ± 1  +22 ± 1